Loss of formaldehyde, calculated reaction energy and barrier (electronic energies, gas phase; products apart; closed-shell steps only; from a machine-learned potential)

(reaction energy, barrier; eV)
C=C(C)C(C)(OC)[SiH2]N | C=O.CC(C)=C(C)[SiH2]N | +0.33 ± 0.03 | 1.80 ± 0.03
COCC=C=C(C)S | C=C/C=C(\C)S.C=O | -0.26 ± 0.02 | 1.94 ± 0.02
C=C(C)C(CO)C(C)C | C=O.CC(C)=CC(C)C | +0.72 ± 0.02 | 1.95 ± 0.02
COC1C=C1C(N)=O | C=O.NC(=O)C1C=C1 | +0.54 ± 0.02 | 2.05 ± 0.02
COC/C=C/O[Si](C)(C)C | C=CCO[Si](C)(C)C.C=O | +0.58 ± 0.03 | 2.18 ± 0.03
COC=C=C(C)CSC | C#CC(C)CSC.C=O | +0.64 ± 0.03 | 2.33 ± 0.03
COC(C)C(O)=C(C)C | C/C=C(/O)C(C)C.C=O | +0.62 ± 0.02 | 2.52 ± 0.02
CO/N=C(/CCl)N(C)O | C=O.CN(O)C(=N)CCl | -0.88 ± 0.03 | 2.61 ± 0.09
COC(=C=O)C(=O)C#CN | C=O.NC#CC(O)=C=C=O | +0.82 ± 0.03 | 3.15 ± 0.03
Cc1c[nH]c(CO)c1 | C=O.Cc1cc[nH]c1 | +0.93 ± 0.02 | 3.26 ± 0.02
C[Si](C)(C)O/C=C\CCO | C/C=C\O[Si](C)(C)C.C=O | +0.84 ± 0.03 | 3.97 ± 0.03
CCC(CC)C(S)CCO | C=O.CCC(CC)C(C)S | +0.74 ± 0.03 | 4.01 ± 0.03
C=C(OCC)N(C)CCCO | C=C(OCC)N(C)CC.C=O | +0.88 ± 0.03 | 4.13 ± 0.03